Calculated barriers (electronic energies, gas phase; from a machine-learned potential, ±0.5 kcal/mol)

{"reactant": "N=C(O)CC(N)=O", "reactions_kcal_mol": [{"product": "NC(=O)CC(N)=O", "barrier": 32.9, "type": "[1,3] hydrogen shift"}, {"product": "C=C(N)O.N=C=O", "barrier": 43.6, "type": "loss of isocyanic acid"}, {"product": "N=C(O)CC(=N)O", "barrier": 48.3, "type": "[1,3] hydrogen shift"}, {"product": "C=C(N)O.N#CO", "barrier": 57.9}, {"product": "N=C(O)/C=C(\\N)O", "barrier": 58.9, "type": "[1,3] hydrogen shift"}, {"product": "NC(=O)/C=C(\\N)O", "barrier": 68.2, "type": "[1,3] hydrogen shift"}, {"product": "CC(=N)O.N=C=O", "barrier": 84.9, "type": "loss of isocyanic acid"}]}